Isomers by computed energy, kJ/mol (electronic energies, gas phase; best shapes found; machine-learned potential)

isomer,energy
O=C1CC(C(=O)Br)CO1,0
O=C1OC[C@H]2[C@@H]1[C@@]2(O)Br,113 ± 3
OC1=C2[C@H](CO1)[C@]2(O)Br,320 ± 3

isomer,energy
C/C=C/[C@H]1S[Si@@H]1CC,0
C/C=C\[C@H]1S[Si@@H]1CC,4 ± 2
CC=C=C[SiH](S)CC,15 ± 2
CCC1=C[Si]1(S)CC,23 ± 2
C#C[SiH](CC)SCC,25 ± 2

isomer,energy
C=CC(C)COC(=O)F,0
C/C=C/COC(=O)CF,45 ± 3
C/C=C/COC1(F)CO1,174 ± 3

isomer,energy
CC/N=C(\O)CCC(O)(F)F,0
CCNC1(O)CCC(F)(F)O1,4 ± 3
CCN/C(O)=C/CC(O)(F)F,55 ± 3

isomer,energy
BN/N=C(/C)CF,0
BNNC(=C)CF,28 ± 2
CC1(CF)BNN1,36 ± 2

isomer,energy
CCCC(=O)CC,0
CC/C=C(\O)CC,47 ± 1
CC(O)CC1CC1,91 ± 1
CCC(O)C1CC1,91 ± 1